Partners for O=Cc1ccc[nH]1: lowest computed barriers found (electronic energies, gas phase; relative to separate molecules; products apart, ions in contact; closed-shell steps only)

imidazole: C1=NC=NC1.O/C=C1/C=CC=N1, barrier 38 ± 1 kcal/mol, ΔE +33 ± 1 kcal/mol
phosphine: OC(P)c1ccc[nH]1, barrier 44 ± 1 kcal/mol, ΔE -5 ± 1 kcal/mol
aniline: NC1=C[C@H]2C=C[C@@H]1[C@@H](c1ccc[nH]1)O2, barrier 41 ± 1 kcal/mol, ΔE +26 ± 1 kcal/mol
hydrogen bromide: OC(Br)c1ccc[nH]1, barrier 10 ± 1 kcal/mol, ΔE -5 ± 1 kcal/mol
ozone: O=CC1=C[C@H]2OOO[C@H]2N1, barrier 8 ± 1 kcal/mol, ΔE -34 ± 1 kcal/mol
vinyl alcohol: CC(O)n1cccc1C=O, barrier 43 ± 1 kcal/mol, ΔE -25 ± 1 kcal/mol
hydrogen cyanide: O=C[C@]12C=C[C@H](N=C1)N2, barrier 44 ± 1 kcal/mol, ΔE +32 ± 1 kcal/mol
diazomethane: c1c[nH]c(C2N=NCO2)c1, barrier 24 ± 1 kcal/mol, ΔE -15 ± 1 kcal/mol
methyl vinyl ether: CO[C@H]1C[C@@H]2C=C[C@@]1(C=O)N2, barrier 36 ± 1 kcal/mol, ΔE +7 ± 1 kcal/mol
hydroxylamine: [NH2+]=O.[O-]/C=C1/C=CCN1, barrier 45 ± 2 kcal/mol, ΔE +33 ± 2 kcal/mol
hydrogen sulfide: OC(S)c1ccc[nH]1, barrier 34 ± 1 kcal/mol, ΔE -3 ± 1 kcal/mol